Calculated barriers (gas phase, no zero-point energy)

reaction, barrier (kcal/mol)
C=C(C(C)=N)C(F)CS >> C=C1[C@H](F)CS[C@]1(C)N  42.0 ± 0.6
C=C(C(C)=N)C(F)CS >> CC(=N)[C@]1(C)SC[C@H]1F  50.0 ± 2.1
C=C(C(C)=N)C(F)CS >> CC1=C(C(F)CS)CN1  58.0 ± 0.6
C=C(C(C)=N)C(F)CS >> C=C(CF)C(C)=N.C=S  83.3 ± 2.1
CC#CSCS >> C=S.CC=C=S  31.8 ± 0.4
CC#CSCS >> C=S.CC#CS  48.3 ± 0.4
CC#CSCS >> CC(=C=S)CS  50.5 ± 0.4
CC#CSCS >> CC=C1SCS1  62.2 ± 0.4
CC#CSCS >> CC#CCSS  77.1 ± 0.5
C=C=C([SiH2]O)SC >> CC#CSC.O=[SiH2]  40.7 ± 0.5
C=C=C([SiH2]O)SC >> C=S.CC#C[SiH2]O  41.2 ± 0.6
C=C=C([SiH2]O)SC >> C=C[C-]([SiH2]O)[S+]=C  44.0 ± 0.5
C=C=C([SiH2]O)SC >> C=CC1(SC)O[SiH2]1  51.2 ± 0.5
C=C=C([SiH2]O)SC >> C=C=CSC.O=[SiH2]  63.7 ± 0.5
CCN1SC1=O >> CCN=S.[C-]#[O+]  34.1 ± 0.4
CCN1SC1=O >> C/C=N\C(=O)S  42.7 ± 2.0
CCN1SC1=O >> CC=N.O=C=S  47.3 ± 0.4
CCN1SC1=O >> C/C=N\C(O)=S  53.6 ± 0.4